Computed reactions, easiest found (gas phase, electronic energies; products apart)

C=C1COCCC1Br
1. BrCC1=CCCOC1; Ea = 2.01 ± 0.09 eV, energy change -0.01 ± 0.02 eV  ([1,3] shift of a group)
2. Br.C=C1C=CCOC1; Ea = 2.27 ± 0.02 eV, energy change +0.80 ± 0.03 eV  (loss of hydrogen bromide)
3. C=C(C)C(Br)CC=O; Ea = 2.66 ± 0.03 eV, energy change +0.02 ± 0.02 eV
4. C=C1COCC1CBr; Ea = 3.08 ± 0.03 eV, energy change +0.21 ± 0.02 eV
5. C=CC(Br)C(=C)CO; Ea = 3.47 ± 0.02 eV, energy change +0.62 ± 0.02 eV